Computed activation energies (gas phase, no zero-point energy; relative to separate molecules; closed-shell steps only; from a machine-learned potential)

Reactions of O=C(F)[C@]12CNC[C@H]1S2
→ O=C(F)C1=C(S)CNC1: Ea = 241 ± 9 kJ/mol
→ O=C(F)C1([S-])CC=[NH+]C1: Ea = 275 ± 3 kJ/mol
→ [O-]/C(F)=C1\C2CNC[S+]12: Ea = 277 ± 3 kJ/mol  ([1,2] shift of a group)
→ O=C(F)C1=CNCC1S: Ea = 284 ± 9 kJ/mol
→ O/C(F)=C1\CNC=CS1: Ea = 306 ± 3 kJ/mol
→ O=C(F)C1=CSCNC1: Ea = 311 ± 9 kJ/mol
→ OC1(F)SC2=C1CNC2: Ea = 354 ± 3 kJ/mol
Reactions of C=C[C@H](C)O[C@H](CC)C(=C)C
→ C=C1CCC[C@H](C)O[C@@H]1CC: Ea = 200 ± 2 kJ/mol
Reactions of C1OCC2=C1S2.O[C@H]1[C@H]2CS[C@@H]12
→ C=C[C@H](O)[C@H]1S[C@@]23COC[C@@]12S3: Ea = 38 ± 4 kJ/mol
Reactions of CC[C@](N)(O)[C@H](C)SCCS
→ CCC(=O)C(C)SCCS.N: Ea = 169 ± 3 kJ/mol  (loss of ammonia)
→ C/C=C(\N)C(C)SCCS.O: Ea = 211 ± 3 kJ/mol  (loss of water)
→ CCC(=N)C(C)SCCS.O: Ea = 236 ± 3 kJ/mol  (loss of water)
→ C=CC(N)(O)CC.SCCS: Ea = 302 ± 3 kJ/mol
→ CC.CC(SCCS)C(N)=O: Ea = 333 ± 3 kJ/mol  (loss of ethane)
→ C/C(SCCS)=C(\N)O.CC: Ea = 410 ± 3 kJ/mol  (loss of ethane)
→ C=S.CC[C@](N)(O)[C@H](C)SC: Ea = 478 ± 4 kJ/mol
Reactions of CO/C(C)=N\CN(C)C
→ C/C([O-])=N/C[N+](C)(C)C: Ea = 286 ± 3 kJ/mol  ([1,5] shift of a group)
Reactions of CO/C(C[N+](=O)[O-])=N/CCCO
→ COC1=NC(CCO)ON(O)C1: Ea = 240 ± 9 kJ/mol
→ COC(CN([O-])O)=[N+]=CCCO: Ea = 268 ± 9 kJ/mol  ([1,6] hydrogen shift)
Reactions of C=NC(=C)C(C)(N)Cl
→ C=NC(=C)C(C)=N.Cl: Ea = 81 ± 2 kJ/mol  (loss of hydrogen chloride)
→ C=NC(=C)C(N)CCl: Ea = 236 ± 2 kJ/mol
→ C=C=NC.CC(=N)Cl: Ea = 275 ± 3 kJ/mol
→ C=NC(=C)C(=C)N.Cl: Ea = 323 ± 2 kJ/mol  (loss of hydrogen chloride)
Reactions of C/N=C(\CC(F)F)OC
→ CN(C)C(=O)CC(F)F: Ea = 227 ± 3 kJ/mol  ([1,3] shift of a group)
→ C/N=C(\C=C/F)OC.F: Ea = 289 ± 3 kJ/mol  (loss of hydrogen fluoride)
→ CN=C=CC(F)F.CO: Ea = 322 ± 3 kJ/mol  (loss of methanol)
→ C=O.CN[C]CC(F)F: Ea = 356 ± 3 kJ/mol  (loss of formaldehyde)
→ C/N=C(/OC)C(F)CF: Ea = 430 ± 3 kJ/mol